Easiest reactions found, calculated (electronic energies, gas phase; reactants and products apart; closed-shell steps only)

# C#CCC#N.NN

| product | barrier (kJ/mol) | reaction energy (kJ/mol) |
|---|---|---|
| C#CCC(=N)NN | 196 ± 2 | -82 ± 2 |
| C=C(CC#N)NN | 255 ± 2 | -175 ± 2 |

* * *

# COC(=O)CC#N.NN

| product | barrier (kJ/mol) | reaction energy (kJ/mol) |
|---|---|---|
| COC(O)(CC#N)NN | 153 ± 3 | -28 ± 3 |
| COC(=O)CC(=N)NN | 194 ± 3 | -83 ± 3 |

* * *

# CC#N.NN

| product | barrier (kJ/mol) | reaction energy (kJ/mol) |
|---|---|---|
| C=C=N.NN | 191 ± 2 | +117 ± 1 |
| CC(=N)NN | 220 ± 1 | -62 ± 1 |

* * *

# N#CCC(F)(F)F.NN

| product | barrier (kJ/mol) | reaction energy (kJ/mol) |
|---|---|---|
| N=C(CC(F)(F)F)NN | 206 ± 3 | -80 ± 3 |
| F.N#CCC(F)(F)NN | 316 ± 3 | -34 ± 3 |

* * *

# N#CCCl.NN

| product | barrier (kJ/mol) | reaction energy (kJ/mol) |
|---|---|---|
| N=C(CCl)NN | 187 ± 2 | -86 ± 2 |

* * *

# N#CCc1ccc(F)cc1.NN

| product | barrier (kJ/mol) | reaction energy (kJ/mol) |
|---|---|---|
| N=C(Cc1ccc(F)cc1)NN | 232 ± 4 | -71 ± 4 |
| N#CCC1(NN)C=CC(F)=CC1 | 270 ± 4 | +47 ± 4 |